Loss of acetaldehyde: 6 computed examples (gas phase, no zero-point energy; products apart; closed-shell steps only)

(reaction energy; kcal/mol)
C=CO[SiH2]OC(C)O | C=CO[SiH2]O.CC=O | 9.9 ± 0.6
C=CO[C@@](C)(O)[C@H]1CN1 | CC(=O)C1CN1.CC=O | -0.5 ± 0.6
C=COC(C)CNC | C/C=C\NC.CC=O | 3.4 ± 0.6
CC(O)OC1=CC1 | CC=O.OC1=CC1 | 13.5 ± 0.3
C=C(C(=O)C#COP)C(C)O | C=C=C(O)C#COP.CC=O | 45.0 ± 0.8
CCN[C@@H](CC)[C@@H](C)O | CC=O.CCCNCC | 17.4 ± 0.6